Loss of carbon dioxide, calculated (gas phase, no zero-point energy; products apart; closed-shell steps only)

barrier, reaction energy in kcal/mol
CO/C=C/CC(=O)O | C=CCOC.O=C=O | 51.0 ± 0.3 | +0.8 ± 0.3
CO/C=C\CC(=O)O | C/C=C\OC.O=C=O | 75.2 ± 0.3 | -5.1 ± 0.3
O=C(O)CCC(=O)OP(=O)(O)O | CCC(=O)OP(=O)(O)O.O=C=O | 78.6 ± 0.8 | -4.7 ± 0.8
C=COCC(=O)O | C=COC.O=C=O | 78.3 ± 0.3 | -7.5 ± 0.3
CO/C=C/CC(=O)O | C/C=C/OC.O=C=O | 77.6 ± 0.3 | -5.3 ± 0.3
C=CC(CCC(=O)O)N=C | C=CC(CC)N=C.O=C=O | 76.9 ± 0.7 | -4.5 ± 0.7
O=C(O)/C=C\OCC1CC1 | C=COCC1CC1.O=C=O | 62.4 ± 0.4 | -5.5 ± 0.4
O=C(O)CO/C=C/OC(F)(F)F | CO/C=C/OC(F)(F)F.O=C=O | 80.4 ± 0.8 | -8.1 ± 0.8
CS(=O)CO/C=C/CC(=O)O | C/C=C/OCS(C)=O.O=C=O | 75.4 ± 0.8 | -4.6 ± 0.8
C=COCCC(=O)O | C=COCC.O=C=O | 76.1 ± 0.3 | -5.7 ± 0.3